Isomers, calculated energies in kcal/mol (gas phase, electronic energies; best shapes found; machine-learned potential, ±0.6 kcal/mol)

| isomer | energy |
|---|---|
| OCC1=CC=CCO1 | 0 |
| O=C(CO)[C@]12C[C@H]1C2 | 21 |
| OCC1=C2CC2CO1 | 47 |

| isomer | energy |
|---|---|
| CC1=C([SiH3])CC=N1 | 0 |
| C=NC(C)=C=C[SiH3] | 38 |
| C#CC(C)([SiH3])N=C | 45 |
| C#CC1(C)[SiH2]N1C | 48 |
| C=NC1(C)[SiH2]C1=C | 49 |

| isomer | energy |
|---|---|
| CC1=CCCCC1N | 0 |
| CC/C=C\C(C)=C\N | 17 |
| C=CCC/C(C)=C/N | 20 |
| C=C[C@@H](C)[C@@H](N)C=C | 25 |

| isomer | energy |
|---|---|
| C[C@@]12C[C@@](Cl)(CCO1)S2 | 0 |
| C=C1CC(S)(Cl)CCO1 | 2 |
| C=C(Cl)CCOC(C)=S | 5 |
| C[C@@]12C[C@@](CCl)(CO1)S2 | 7 |
| C=C1CC(Cl)(CCO)S1 | 12 |
| C=C(C)OCCC(=S)Cl | 16 |

| isomer | energy |
|---|---|
| NOC1(O)CC=CSC1 | 0 |
| CS/C=C\CC(=O)ON | 1 |
| NO[C@@]12CC[C@@H](O1)SC2 | 1 |
| NO[C@@]12CSC[C@@H](C1)O2 | 15 |

| isomer | energy |
|---|---|
| C/C=C(/C)C/C=C\C=O | 0 |
| CC1=C(C)O[C@@H]2C[C@@H]2C1 | 3 |
| C=C1C[C@@H]2C[C@@H]2O[C@@H]1C | 9 |
| C=C(C)C(C)OC1C=C1 | 48 |